Calculated reaction energies (gas phase, electronic energies; reactants and products apart; ±0.5 kcal/mol)

# S=C(Br)C1CNC1
* C=NC/C=C(\S)Br, energy change -1 kcal/mol
* C=[NH+]C/C=C(/[S-])Br, energy change +21 kcal/mol  (ring opening)
* Br.S=C=C1CNC1, energy change +28 kcal/mol  (loss of hydrogen bromide)
* SC(Br)=C1CNC1, energy change +7 kcal/mol  ([1,3] hydrogen shift)
* SC1(Br)C2CN1C2, energy change +37 kcal/mol

* * *

# C=C(C)SOS
* CC(CS)=S=O, energy change -25 kcal/mol  ([1,4] shift of a group)
* C[C-](C)[S+]1OS1, energy change +18 kcal/mol
* C=C(C)[SH+]O[S-], energy change +39 kcal/mol  ([1,3] hydrogen shift)

* * *

# C#CN1CC1Br.C=C1C=C(S)O1
* C=C1C=C(SC(=C)N2CC2Br)O1, energy change -42 kcal/mol  (addition)
* SC1=C[C@@]2(C=C=NC[C@@H](Br)C2)O1, energy change -61 kcal/mol

* * *

# CC(=S)SC(=S)Br
* CC(=S)Br.S=C=S, energy change -9 kcal/mol
* C[C]SBr.S=C=S, energy change +14 kcal/mol
* CC(=S)C(=S)SBr, energy change -5 kcal/mol
* C=C=S.S=C(S)Br, energy change +27 kcal/mol
* C=C(S)SC(=S)Br, energy change +5 kcal/mol  ([1,3] hydrogen shift)

* * *

# CC1=C2CN2C(=S)N1C
* C=C1N=C([S-])[N+](C)=C1C, energy change -38 kcal/mol  (ring opening)
* C=C1N(C)[C@@]2(S)N3C[C@]132, energy change +47 kcal/mol

* * *

# BrCCC1=NC1.CC(F)C=O
* C[C@@H](F)[C@@H](O)N1C/C1=C/CBr, energy change -14 kcal/mol  (addition)
* C[C@@H](F)[C@@H](O)N1C=C1CCBr, energy change +15 kcal/mol  (addition)
* C[C@@H](F)[C@@H](O)[C@]1(CCBr)C=N1, energy change -17 kcal/mol  (addition)

* * *

# C/N=C/C1(C)CN1
* C=[NH+][C-](C)/C=N/C, energy change +12 kcal/mol  (ring opening)
* CN/C=C(/C)C=N, energy change -17 kcal/mol
* [CH]N/C(C)=C\NC, energy change +34 kcal/mol
* C/N=[C-]/C1(C)C[NH2+]1, energy change +63 kcal/mol  ([1,3] hydrogen shift)
* C=C(/C=N/C)CN, energy change -9 kcal/mol
* C=N/C=C(\C)CN, energy change -7 kcal/mol

* * *

# CC(=O)C(S)Cl
* CC(O)(Cl)C=S, energy change +5 kcal/mol
* CC(=O)C=S.Cl, energy change +16 kcal/mol  (loss of hydrogen chloride)
* C[C@@]1(Cl)O[C@H]1S, energy change +20 kcal/mol
* C[C@@]1(S)O[C@H]1Cl, energy change +21 kcal/mol
* C/C(O)=C(/S)Cl, energy change +5 kcal/mol  ([1,3] hydrogen shift)
* C=C(O)C(S)Cl, energy change +11 kcal/mol  ([1,3] hydrogen shift)